Loss of methylamine, calculated reaction energy (gas phase, no zero-point energy; products apart; closed-shell steps only; machine-learned potential, ±0.03 eV)

reaction energy in eV
CNC(O)(O)NC → CN.CNC(=O)O: -0.45
CNC(O)(CO)C(C)=N → CC(=N)C(=O)CO.CN: +0.61
CNC(O)(O)NC → CN.CN=C(O)O: +0.42
CCC(=C=O)C(N)NC → CCC(=C=O)C=N.CN: +0.54
CNC(N)/C=C(/C)OC → CN.CO/C(C)=C\C=N: +0.53
C[N+](C)([BH2-]O)CN → CN.CN(C)BO: -0.79
CCC(C)(CCP)NC → CC/C(C)=C\CP.CN: +0.71
CCC(C)(CCP)NC → C=C(CC)CCP.CN: +0.78
CCC(CN)N/C=N/C → CC/C=N/C=N/C.CN: +1.16